Easiest reactions found, calculated (gas phase, electronic energies; products apart; closed-shell steps only; ±3 kJ/mol)

Reactions of CC(CN)c1ccc(F)cc1
- C/C=C1/C=CC(F)=CC1.C=N: activation energy 293 kJ/mol   energy change 219 kJ/mol
- C[C@@H]1CN[C@@H]2CC(F)=CC=C12: activation energy 323 kJ/mol   energy change 90 kJ/mol
- C[C@@H]1CN[C@H]2C=C(F)C=C[C@H]12: activation energy 356 kJ/mol   energy change 122 kJ/mol
- C=N.CCc1ccc(F)cc1: activation energy 426 kJ/mol   energy change 96 kJ/mol